Calculated reaction energies (gas phase, electronic energies; relative to the pair in contact; ±0.4 kcal/mol)

**C=[NH2+].[SiH3]C1=CC1**
1. [NH3+]CC1C=C1[SiH3]; ΔE -28.9 kcal/mol
2. C[NH2+]C1([SiH3])C=C1; ΔE -20.5 kcal/mol
3. C[NH2+]C1C=C1[SiH3]; ΔE -29.8 kcal/mol
4. [NH2+]=CC1([SiH3])CC1; ΔE -57.9 kcal/mol